Ring opening: 14 computed examples (electronic energies, gas phase; from a machine-learned potential)

barrier, reaction energy in kcal/mol
C[C@@H]1C2=C1[C@](C)(NN)N2 → C/C=C1\[C]NC1(C)NN: 4 ± 1, -40 ± 1
C=C1CC2C=C(O1)C2=O → C=C1CC=CC(=C=O)O1: 8 ± 1, -53 ± 1
FCC1=C2NC2CS1 → FCC1=[C-][NH+]=CCS1: 18 ± 1, -8 ± 1
C=COC1NS1 → C=CO/C=[NH+]/[S-]: 19 ± 1, +1 ± 1
FCCC1=C(F)OC1 → C=C(CCF)C(=O)F: 23 ± 1, -42 ± 1
F[C@@H]1C=C2O[C@@H](Cl)[C@@H]21 → F/C=C\C1=CC(Cl)O1: 24 ± 1, -39 ± 1
N[C@@H]1N[C@@H](N)[C@@H](O)S1 → N/C=[NH+]/[C@@H](N)[C@@H](O)[S-]: 25 ± 1, +14 ± 1
NNCC1(O)N[SiH2]1 → NNC/C(O)=[NH+]/[SiH2-]: 26 ± 1, -2 ± 1
BrCC1C=CN1 → N=C/C=C/CBr: 28 ± 1, -20 ± 1
CC1=C2[C@@H](C)[C@@H](C=N1)N2S → CC1=NC=CC(C)/C1=N\S: 32 ± 3, -84 ± 1
C=C1OC(Cl)=CC=C1C → C=C=C(C)/C=C\C(=O)Cl: 36 ± 1, +17 ± 1
[BH3-][O+](C)C1=CCC1 → [BH3-][O+](C)C(=C)C=C: 37 ± 1, -6 ± 1
C[C@@H]1C(=O)[Si@]2(C)CN[C@H]12 → C=[NH+][C@@H]1[C@H](C)C([O-])=[Si]1C: 38 ± 1, +33 ± 1
C=C/C(C)=C(\C)C1=NCC1 → C=C/C(C)=C(\C)C(=C)N=C: 39 ± 1, +2 ± 1